Lowest calculated barriers found (electronic energies, gas phase; relative to separate molecules; ±0.8 kcal/mol)

C/C(N)=N\[SiH3].C=C(F)OC
- COC(C)(F)N([SiH3])C(C)=N: energy change -24.0 kcal/mol; barrier 29.5 kcal/mol
- CO[C@@H](F)C[C@](C)(N)N=[SiH2]: energy change 7.5 kcal/mol; barrier 51.6 kcal/mol

* * *

C#C/C(F)=C/N.OC1=NCC1Cl
- N[C@@H]1C(F)=C=C[C@]2(O)[C@@H](Cl)CN12: energy change -6.2 kcal/mol; barrier 27.4 kcal/mol
- N[C@@H]1C(F)=C=CN2C[C@@H](Cl)[C@]12O: energy change -6.7 kcal/mol; barrier 28.0 kcal/mol
- N[C@@H]1C(F)=C=C[C@@]2(O)[C@H](Cl)CN12: energy change -7.2 kcal/mol; barrier 31.2 kcal/mol
- N/C=C(F)/C=C/OC1=NCC1Cl: energy change -31.1 kcal/mol; barrier 51.0 kcal/mol
- NCC(F)=C=COC1=NCC1Cl: energy change -6.2 kcal/mol; barrier 61.5 kcal/mol
- NCC(F)=C=CC1(Cl)CN=C1O: energy change -19.3 kcal/mol; barrier 72.0 kcal/mol
- NCC(F)=C=C[C@@H]1N=C(O)[C@H]1Cl: energy change -20.2 kcal/mol; barrier 75.1 kcal/mol